[1,4] shift of a group, calculated barrier and reaction energy (gas phase, electronic energies)

barrier, reaction energy in kcal/mol
C=N/N=C(/Cl)OC → C=[N+](C)/N=C(\[O-])Cl: 46.2 ± 0.5, -14.5 ± 0.5
CCC(S)N(F)SC1=CN1 → CC[C@H](S)/N=[S+]/[C-]1N[C@@H]1F: 31.1 ± 0.7, -52.1 ± 0.7
C#CSC1(C)CO1 → CC1=[S+][C-]=COC1: 42.6 ± 0.5, 14.1 ± 0.6
OC[N+]#C[SiH3] → [C-]#[N+]C[OH+][SiH3]: 49.2 ± 0.4, 22.8 ± 0.3
CN(C)C/C=C(\N=S)ON → CN(C)C/C=C([O-])\N=[S+]/N: 31.1 ± 2.1, -31.1 ± 2.1